Calculated barriers (gas phase, electronic energies; ±0.03 eV)

# Clc1ccc(-c2ccc[nH]2)cc1
- Clc1ccc(C2C=CC=N2)cc1: activation energy 2.19 eV

# C[Si](C)(C)c1ccc(O)[nH]1
- C[Si](C)(C)C1C=CC(O)=N1: activation energy 1.90 eV
- C[Si](C)(C)C1=CC=C([O-])[NH2+]1: activation energy 2.74 eV
- C[Si](C)(C)C1=CCC(=O)N1: activation energy 2.78 eV
- C[Si](C)(C)c1cc[c-]([OH2+])n1: activation energy 3.06 eV
- C[Si](C)(C)C=C=CC(=N)O: activation energy 3.95 eV
- C[Si](C)(C)C1C=CC(=O)N1: activation energy 4.28 eV